Isomers by computed energy, kJ/mol (gas phase, no zero-point energy; best shapes found; machine-learned potential, ±2 kJ/mol)

CC/C=C1/ONC1Cl  0
CCC#CC(Cl)NO  18
CC=C=[C-]C(Cl)[NH2+]O  276